Calculated reactions, lowest barriers found (gas phase, electronic energies)

**CC1=N[C@]2(C#N)C[C@H]12**

| product | barrier (kcal/mol) | reaction energy (kcal/mol) | kind |
|---|---|---|---|
| CC1=CCC(C#N)=N1 | 24.8 ± 2.2 | -43.0 ± 0.6 | ring opening |
| C=C1C(C#N)=NC1C | 63.0 ± 2.1 | -12.4 ± 0.6 |  |
| C=C1CCC(C#N)=N1 | 69.0 ± 2.1 | -39.7 ± 0.6 |  |
| CC1C=CC(C#N)=N1 | 79.8 ± 0.7 | -41.1 ± 0.6 |  |